Easiest reactions found, calculated (gas phase, electronic energies; reactants and products apart; closed-shell steps only)

CCCOC(=O)OCCN
- CCCOC(=O)NCCO: Ea = 52.6 ± 0.7 kcal/mol   ΔE = -4.7 ± 0.7 kcal/mol
- C=CC.NCCOC(=O)O: Ea = 53.1 ± 0.7 kcal/mol   ΔE = 15.3 ± 0.7 kcal/mol  (loss of propene)
- C=CN.CCCOC(=O)O: Ea = 54.2 ± 0.7 kcal/mol   ΔE = 10.5 ± 0.7 kcal/mol
- C=COC(=O)OCCC.N: Ea = 72.5 ± 0.7 kcal/mol   ΔE = 15.3 ± 0.7 kcal/mol  (loss of ammonia)
- C=N.CCCOC(=O)OC: Ea = 84.8 ± 2.1 kcal/mol   ΔE = 24.1 ± 0.7 kcal/mol
- C=O.CCC(=O)OCCN: Ea = 112.2 ± 0.7 kcal/mol   ΔE = 24.0 ± 0.7 kcal/mol  (loss of formaldehyde)

---

CCCC(O)(CN)CS
- CCC/C(=C\S)CN.O: Ea = 67.9 ± 0.6 kcal/mol   ΔE = 15.1 ± 0.6 kcal/mol  (loss of water)
- CCCC(=O)CCN.S: Ea = 70.2 ± 0.6 kcal/mol   ΔE = 7.2 ± 0.6 kcal/mol  (loss of hydrogen sulfide)
- C=S.CCCC(O)CN: Ea = 81.0 ± 0.6 kcal/mol   ΔE = 29.7 ± 0.6 kcal/mol
- CCC.NCC(=O)CS: Ea = 87.0 ± 0.6 kcal/mol   ΔE = 12.2 ± 0.6 kcal/mol
- CCCC(=O)CN.CS: Ea = 87.2 ± 0.6 kcal/mol   ΔE = 11.8 ± 0.6 kcal/mol  (loss of methanethiol)
- CCCC(=O)CS.CN: Ea = 91.0 ± 0.6 kcal/mol   ΔE = 13.7 ± 0.6 kcal/mol  (loss of methylamine)

---

C[C@]12CN[C@H](C1)O2
- CC1([O-])CC=[NH+]C1: Ea = 26.7 ± 0.5 kcal/mol   ΔE = 23.6 ± 0.5 kcal/mol  (ring opening)
- C=C(C)CNC=O: Ea = 49.9 ± 0.5 kcal/mol   ΔE = -25.7 ± 0.5 kcal/mol
- CC1(O)CC=NC1: Ea = 56.9 ± 0.5 kcal/mol   ΔE = -22.6 ± 0.5 kcal/mol

---

N=C(CS)CCl
- NC1(CCl)CS1: Ea = 56.2 ± 0.4 kcal/mol   ΔE = 1.5 ± 0.4 kcal/mol
- N/C(=C/Cl)CS: Ea = 64.1 ± 0.4 kcal/mol   ΔE = 2.7 ± 0.4 kcal/mol  ([1,3] hydrogen shift)
- CCl.N=C1CS1: Ea = 85.5 ± 0.4 kcal/mol   ΔE = 28.5 ± 0.4 kcal/mol  (loss of chloromethane)
- N/C(=C/S)CCl: Ea = 87.8 ± 0.4 kcal/mol   ΔE = 1.5 ± 0.4 kcal/mol  ([1,3] hydrogen shift)
- CS.N#CCCl: Ea = 100.2 ± 0.4 kcal/mol   ΔE = 12.8 ± 0.4 kcal/mol  (loss of methanethiol)
- CCl.N#CCS: Ea = 101.2 ± 0.5 kcal/mol   ΔE = 10.1 ± 0.4 kcal/mol  (loss of chloromethane)

---

CC1CCN1N.CCCOC=N
- CCCO[C@H](N)NN1CC[C@H]1C: Ea = 51.5 ± 0.9 kcal/mol   ΔE = -10.2 ± 0.8 kcal/mol  (addition)

---

C[C@H]1C[C@@H](N)[C@@H](CN)/C1=C/N
- C.N=CC1=CC[C@@H](N)[C@H]1CN: Ea = 68.3 ± 0.8 kcal/mol   ΔE = 14.9 ± 0.8 kcal/mol  (loss of methane)
- C=C1/C(=C/N)[C@@H](C)C[C@H]1N.N: Ea = 69.1 ± 0.8 kcal/mol   ΔE = 10.5 ± 0.8 kcal/mol  (loss of ammonia)
- C[C@H]1C[C@@H](N)[C@H]2CN[C@@H](N)[C@@H]21: Ea = 71.9 ± 0.9 kcal/mol   ΔE = -1.8 ± 0.8 kcal/mol
- C[C@H]1C[C@@H](N)[C@@H](CN)[C@H]1C=N: Ea = 73.9 ± 0.8 kcal/mol   ΔE = -0.5 ± 0.8 kcal/mol  ([1,3] hydrogen shift)
- CC(CC=N)/C(=C\N)CCN: Ea = 97.8 ± 0.8 kcal/mol   ΔE = 14.2 ± 0.8 kcal/mol
- C[C@H]1C[C@@H](N)[C@H]2CN[C@@]12CN: Ea = 98.5 ± 0.8 kcal/mol   ΔE = 9.3 ± 0.8 kcal/mol
- CC(C)/C(=C\N)C(C=N)CN: Ea = 101.8 ± 0.8 kcal/mol   ΔE = 11.0 ± 0.8 kcal/mol